Lowest calculated barriers found (electronic energies, gas phase; reactants and products apart; closed-shell steps only; machine-learned potential)

Reactions of CS/C=C\C=N\P(C)C
* CP(C)N1[CH-]C=C[S+]1C, activation energy 2.26 ± 0.03 eV   energy change 1.76 ± 0.03 eV
* C=PC.CS/C=C\C=N, activation energy 2.48 ± 0.03 eV   energy change 1.56 ± 0.03 eV
* CSC=C=CNP(C)C, activation energy 3.04 ± 0.03 eV   energy change 0.71 ± 0.03 eV
* C.CP(C)N=C=CC=S, activation energy 3.37 ± 0.03 eV   energy change 0.65 ± 0.03 eV

Reactions of C=C/C=N/Oc1ccccc1
* C=C/C=N/C1C=CC=CC1=O, activation energy 1.76 ± 0.09 eV   energy change -0.35 ± 0.03 eV
* C1=CN(Oc2ccccc2)C1, activation energy 2.23 ± 0.03 eV   energy change 1.16 ± 0.03 eV

Reactions of NCC(S)CN.NNC#CCl
* NCC(CN)SC(Cl)[C]NN, activation energy 1.25 ± 0.03 eV   energy change -1.02 ± 0.03 eV

Reactions of CC/C=N/C(C)(C)ON
* CCC1NOC(C)(C)N1, activation energy 2.09 ± 0.03 eV   energy change -0.55 ± 0.03 eV
* CCCN=C(C)C.N=O, activation energy 2.15 ± 0.03 eV   energy change 1.28 ± 0.09 eV

Reactions of C=C(C=O)C(N)PN
* C/C(C=O)=C/N.N=P, activation energy 1.44 ± 0.03 eV   energy change 0.92 ± 0.02 eV
* C[C@]1(C=O)[C@@H](N)P1N, activation energy 1.68 ± 0.02 eV   energy change -0.28 ± 0.02 eV
* C[C@]1(C=O)[C@H](N)P1N, activation energy 1.70 ± 0.02 eV   energy change -0.32 ± 0.02 eV
* C=C1[C@@H](N)PN[C@H]1O, activation energy 1.83 ± 0.03 eV   energy change -0.20 ± 0.02 eV

Reactions of COC(=O)[Si]1(S)NOCC1=O
* COC(=O)[Si]1([S-])NOCC1=[OH+], activation energy 1.17 ± 0.03 eV   energy change 1.01 ± 0.03 eV
* C=C([O-])[Si](S)([NH+]=O)C(=O)OC, activation energy 1.86 ± 0.10 eV   energy change 1.78 ± 0.09 eV
* COC(=O)[Si](=S)NOCC=O, activation energy 2.26 ± 0.03 eV   energy change 0.28 ± 0.03 eV
* COC(=O)[Si]1(S)[NH2+]OC=C1[O-], activation energy 2.68 ± 0.03 eV   energy change 1.61 ± 0.03 eV
* CO[C@]1(O)N2OCC(=O)[Si@@]21S, activation energy 2.75 ± 0.03 eV   energy change 2.24 ± 0.04 eV

Reactions of C=CC(O)OC=S
* C=CC=O.O=CS, activation energy 0.78 ± 0.02 eV   energy change 0.35 ± 0.02 eV
* O=CSC/C=C/O, activation energy 1.29 ± 0.02 eV   energy change -0.34 ± 0.02 eV
* C/C=C/O.O=C=S, activation energy 1.72 ± 0.02 eV   energy change -0.82 ± 0.02 eV
* O=CS[C@H]1C[C@@H]1O, activation energy 2.21 ± 0.02 eV   energy change 0.08 ± 0.02 eV
* C=C=CO.O=CS, activation energy 2.24 ± 0.02 eV   energy change 1.43 ± 0.02 eV
* O[C@H]1O[C@H]2SC[C@@H]12, activation energy 3.06 ± 0.02 eV   energy change 0.37 ± 0.02 eV

Reactions of N=CC12CN1C2=O
* C=C(C=N)N=C=O, activation energy 1.17 ± 0.02 eV   energy change -2.23 ± 0.02 eV
* C=NC(=C=O)C=N, activation energy 1.68 ± 0.02 eV   energy change -0.81 ± 0.02 eV
* N/C=C1\C=NC1=O, activation energy 2.66 ± 0.09 eV   energy change -1.13 ± 0.02 eV

Reactions of CCN(C)N(C=O)CBr
* CC[NH+](C)N(C=O)[CH-]Br, activation energy 2.55 ± 0.03 eV   energy change 2.39 ± 0.03 eV
* C=NCC.O/C=N\CBr, activation energy 2.74 ± 0.03 eV   energy change 0.40 ± 0.03 eV
* C/C=N/C.O/C=N\CBr, activation energy 2.83 ± 0.03 eV   energy change 0.23 ± 0.03 eV
* C=C.CNN(C=O)CBr, activation energy 3.34 ± 0.03 eV   energy change 0.96 ± 0.03 eV
* C=NCC.O=CNCBr, activation energy 3.42 ± 0.03 eV   energy change -0.17 ± 0.03 eV

Reactions of C=C/C=N/CO
* C=CC=N.C=O, activation energy 2.02 ± 0.02 eV   energy change 0.77 ± 0.02 eV
* OCN1C=CC1, activation energy 2.10 ± 0.02 eV   energy change 0.87 ± 0.02 eV
* C/C=C\N=C\O, activation energy 2.90 ± 0.02 eV   energy change -0.56 ± 0.02 eV
* C/C=C/N=C/O, activation energy 3.60 ± 0.02 eV   energy change -0.55 ± 0.02 eV
* C/C=C\N1CO1, activation energy 3.66 ± 0.02 eV   energy change 2.00 ± 0.02 eV

Reactions of CCC(=N)CCO
* C=C(N)CC.C=O, activation energy 1.50 ± 0.02 eV   energy change 1.09 ± 0.02 eV
* CC/C(N)=C/CO, activation energy 2.59 ± 0.02 eV   energy change 0.18 ± 0.02 eV
* C=CC(=N)CC.O, activation energy 3.05 ± 0.02 eV   energy change 0.56 ± 0.02 eV
* C/C=C(\N)CCO, activation energy 3.27 ± 0.02 eV   energy change 0.19 ± 0.02 eV
* CC.N#CCCO, activation energy 4.36 ± 0.02 eV   energy change 0.36 ± 0.02 eV
* CCC#N.CCO, activation energy 4.45 ± 0.02 eV   energy change 0.36 ± 0.02 eV
* CC.N=C1CCO1, activation energy 4.59 ± 0.02 eV   energy change 0.97 ± 0.02 eV
* CC=C=N.CCO, activation energy 4.69 ± 0.02 eV   energy change 1.55 ± 0.02 eV

Reactions of C=C/C(CC)=N/C[SiH3]
* C=C[C-](CC)[N+](=C)[SiH3], activation energy 1.32 ± 0.02 eV   energy change 0.80 ± 0.02 eV
* C/C=C(/CC)N1C[SiH2]1, activation energy 1.73 ± 0.02 eV   energy change 0.16 ± 0.03 eV
* CCC1=CCN1C[SiH3], activation energy 2.04 ± 0.02 eV   energy change 0.79 ± 0.02 eV
* C=C/C(=C/C)N=C.[SiH4], activation energy 2.76 ± 0.02 eV   energy change 1.28 ± 0.02 eV
* C=C=C(CC)NC[SiH3], activation energy 2.85 ± 0.02 eV   energy change 0.84 ± 0.02 eV
* C=C.CC=C=NC[SiH3], activation energy 3.12 ± 0.02 eV   energy change 1.57 ± 0.02 eV
* C.C=CC(=C)/N=C/[SiH3], activation energy 3.64 ± 0.02 eV   energy change 0.93 ± 0.02 eV